Lowest calculated barriers found (gas phase, no zero-point energy; ±2 kJ/mol)

COc1ccc(C2CC[C+](C)C2)cc1
* COC1=C[C@@H]2C(=C[CH+]1)[C@@H]1CC[C@@]2(C)C1, barrier 19 kJ/mol, ΔE = -32 kJ/mol
* C=C(C)CCC=C1C=CC(=[O+]C)C=C1, barrier 32 kJ/mol, ΔE = -11 kJ/mol